Calculated reaction energies (gas phase, electronic energies; products apart; ±0.6 kcal/mol)

# CN1C=COC1F

| product | reaction energy (kcal/mol) |
|---|---|
| C[N+](/C=C\[O-])=C/F | 28.2 |
| C[n+]1[c-]coc1.F | 40.6 |
| CN1[C]COC1F | 23.6 |
| C[N+]1=C(F)OC[CH-]1 | 46.0 |


# C=CON/C(=C/O)CCl

| product | reaction energy (kcal/mol) |
|---|---|
| N=C(CCl)C(O)CC=O | -57.5 |
| C=CONC(=C)C=O.Cl | 3.1 |


# C=C(N)C(C)(O)C(=C)C(N)=O

| product | reaction energy (kcal/mol) |
|---|---|
| C=C1[C@](C)(O)C(=N)C[C@]1(N)O | 8.0 |
| C=C(N)C(C)(O)C(=C)C(=N)O | 15.3 |
| C=C(N)C(C)=O.C=C=C(N)O | 51.0 |
| C=C(C(N)=O)C(C)(O)C(C)=N | -5.1 |
| C.C=C(N)C(=O)C(=C)C(N)=O | 11.4 |